Reactions found by calculation (gas phase, no zero-point energy; products apart; closed-shell steps only; ±0.8 kcal/mol)

reactant: N=C(C[c:3]1occ[cH:4]1)[CH2:1]C#[N:2]
product: N=C1C[C@H:3]2OC=C[C@@H:4]2[N:2]=C=[CH:1]1
bonds: broken C1–H5; formed N2–C4, C3–H5
barrier: 71.3 kcal/mol
reaction energy: +49.2 kcal/mol

reactant: N=[C:1]([CH2:2]c1ccco1)[CH2:3]C#[N:4]
product: C(=[CH2:3])=[NH:4].N=[C:1]=[CH:2]c1ccco1
bonds: broken C1–C3, C2–H5; formed N4–H5
barrier: 82.4 kcal/mol
reaction energy: +57.2 kcal/mol

reactant: N#CCC(=N)[CH2:1][c:2]1ccc[o:3]1
product: N#CCC(=N)[CH:1]=[C:2]=C/C=C\[OH:3]
bonds: broken C1–H4, C2–O3; formed O3–H4
barrier: 84.2 kcal/mol
reaction energy: +33.3 kcal/mol

reactant: N#CCC(=N)[CH2:1]c1cc[cH:2]o1
product: N#CCC(=N)/[CH:1]=C1\C=C[CH2:2]O1
bonds: broken C1–H3; formed C2–H3
barrier: 88.8 kcal/mol
reaction energy: +11.6 kcal/mol

reactant: N#C[CH2:3][C:1](Cc1ccco1)=[NH:2]
product: N#C[CH3:3].c1coc(C[C:1]#[N:2])c1
bonds: broken C1–C3, N2–H4; formed C3–H4
barrier: 94.6 kcal/mol
reaction energy: +5.8 kcal/mol